Calculated reactions, lowest barriers found (electronic energies, gas phase; reactants and products apart)

# C[C@@]1(C#N)CS[C@@H](O)C1
1. CC(C#N)(CS)CC=O; reaction energy 46 ± 3 kJ/mol, Ea = 204 ± 3 kJ/mol
2. CC1(C#N)C=CSC1.O; reaction energy 53 ± 3 kJ/mol, Ea = 278 ± 3 kJ/mol  (loss of water)
3. CC(C#N)(/C=C\O)CS; reaction energy 80 ± 3 kJ/mol, Ea = 307 ± 3 kJ/mol
4. CC(C)(C#N)CSC=O; reaction energy 5 ± 3 kJ/mol, Ea = 378 ± 3 kJ/mol

---

# C/C(=N/C=N/S)PN
1. CC1=NCN(S)P1N; reaction energy -111 ± 2 kJ/mol, Ea = 169 ± 9 kJ/mol

---

# CC(C)(N)C1=CCNC1=S
1. CC(C)(N)C1=C([S-])[NH+]=CC1; reaction energy 122 ± 3 kJ/mol, Ea = 190 ± 3 kJ/mol  ([1,2] hydrogen shift)
2. CC(C)(N)C1=C([S-])[NH2+]C=C1; reaction energy 149 ± 3 kJ/mol, Ea = 301 ± 3 kJ/mol  ([1,2] hydrogen shift)
3. CC(C)=N.S=C1C=CCN1; reaction energy 83 ± 3 kJ/mol, Ea = 328 ± 3 kJ/mol
4. C[C@@]1(N)C[C@@]12CCNC2=S; reaction energy 43 ± 3 kJ/mol, Ea = 349 ± 9 kJ/mol

---

# C/C=C(/C=N)C(C)F
1. C[C@@H](F)C1=CN[C@@H]1C; reaction energy 80 ± 2 kJ/mol, Ea = 197 ± 2 kJ/mol  (ring closure (ring of 4))
2. C=C/C(C=N)=C/C.F; reaction energy 68 ± 2 kJ/mol, Ea = 249 ± 2 kJ/mol  (loss of hydrogen fluoride)
3. C=C/C(C=N)=C\C.F; reaction energy 65 ± 2 kJ/mol, Ea = 266 ± 2 kJ/mol  (loss of hydrogen fluoride)
4. C=C/C(=C\N)C(C)F; reaction energy 11 ± 2 kJ/mol, Ea = 280 ± 2 kJ/mol  ([1,5] hydrogen shift)
5. CC[C@@]1(C=N)C[C@H]1F; reaction energy 54 ± 2 kJ/mol, Ea = 330 ± 9 kJ/mol
6. C.C=C/C(C=N)=C\F; reaction energy 107 ± 2 kJ/mol, Ea = 373 ± 2 kJ/mol  (loss of methane)
7. C#N.C/C=C\C(C)F; reaction energy 59 ± 2 kJ/mol, Ea = 440 ± 9 kJ/mol  (loss of hydrogen cyanide)

---

# NC1=C[C@@H]2C[C@@]1(F)CS2
1. C=S.NC1=C(F)CC=C1; reaction energy 175 ± 3 kJ/mol, Ea = 169 ± 3 kJ/mol  (retro-[4+2] cycloaddition)
2. N[C@@H]1C=CC[C@@]1(F)C=S; reaction energy 70 ± 3 kJ/mol, Ea = 247 ± 3 kJ/mol
3. NC1=C=CCC1(F)CS; reaction energy 238 ± 3 kJ/mol, Ea = 307 ± 3 kJ/mol
4. F.NC1=C(C=S)CC=C1; reaction energy 17 ± 3 kJ/mol, Ea = 398 ± 3 kJ/mol  (loss of hydrogen fluoride)

---

# C#CSCC=O.N/C=C(\Cl)CS
1. N[C@@H]1[C@H]([C]SCC=O)[C@@]1(Cl)CS; reaction energy 57 ± 4 kJ/mol, Ea = 101 ± 4 kJ/mol  ([2+1] cycloaddition)
2. C=C(SCC=O)C(Cl)(C=N)CS; reaction energy -143 ± 4 kJ/mol, Ea = 178 ± 4 kJ/mol  (addition)